Calculated relative energies of isomers, kcal/mol (gas phase, no zero-point energy; best shapes found; machine-learned potential, ±0.6 kcal/mol)

FC1CPC(=S)S1 < FC1CSC(=S)P1 < FCC1PC(=S)S1 < FCC1P=C(S)S1 < FCC(S)P=C=S
0, 4, 11, 15, 24

---

C1=C2CCCN=C2CC1 < C1=NC2=C(CC1)CCC2 < C1=CC2=C(C1)NCCC2 ≈ C1=C2CCCNC2=CC1 < C=CC1=CCCC1N=C < C/C=C\C1=C=NCCC1
0, 4, 6, 6, 27, 56

---

CC1(N)NCCC1=O < CC(=N)C(=O)CCN < C[C@]12NCC[C@@]1(O)N2 < C[C@]1(N)NC[C@@H]1C=O < C=NC(C)(N)C(=C)O < CC(=N)NCC[C]O < [CH2-]C1([NH3+])NCCC1=O
0, 9, 21, 22, 23, 59, 63

---

COC(C)N1COCC1=O < COC1CC(=O)COCN1 < COCN1C(=O)CC1OC < CO[C@H]1C[C@]2(O)COCN12 < C=C(O)COC/N=C/OC
0, 14, 17, 23, 30

---

O=C1CC(S)C1 < C=C(O)/C=C/S < C=C(O)CC=S
0, 3, 6

---

CCOC1=CCC(=O)O1 < CCOC(=O)CC=C=O < CCOC(=O)/C=C\C=O < CCOc1ccc(O)o1
0, 3, 4, 15